Calculated reactions, lowest barriers found (electronic energies, gas phase; products apart)

C=CC/C(=N/O)C(=O)OC
- C=CCC(=C=O)N=O.CO: energy change +47.8 ± 0.7 kcal/mol; Ea = 48.5 ± 0.7 kcal/mol
- COC(=O)[C@]1(N=O)C[C@H]1C: energy change +16.2 ± 0.7 kcal/mol; Ea = 61.7 ± 0.7 kcal/mol
- C=C/C=C(/NO)C(=O)OC: energy change +4.7 ± 0.7 kcal/mol; Ea = 63.8 ± 0.7 kcal/mol
- C=CCC1=NCOC1=O.O: energy change -36.3 ± 0.7 kcal/mol; Ea = 83.0 ± 2.1 kcal/mol
C=CC/C(=N/O)C1CO1
- C=CC/C(=C/CO)N=O: energy change +3.2 ± 0.6 kcal/mol; Ea = 34.9 ± 0.6 kcal/mol
- C=CC/C(=C\CO)N=O: energy change +2.9 ± 0.6 kcal/mol; Ea = 50.5 ± 0.7 kcal/mol
- C=C/C=C(\NO)C1CO1: energy change +9.5 ± 0.6 kcal/mol; Ea = 65.5 ± 0.6 kcal/mol
- C=CC/C(=C\OC)N=O: energy change +5.5 ± 0.6 kcal/mol; Ea = 65.7 ± 0.6 kcal/mol
C=CC/C(=N/O)C(=C)C
- C=CCC(N=O)=C(C)C: energy change +9.2 ± 0.6 kcal/mol; Ea = 34.7 ± 0.7 kcal/mol
- C=C1CCCC/C1=N/O: energy change -21.0 ± 0.6 kcal/mol; Ea = 50.2 ± 0.6 kcal/mol
- C=CCC1=NOC1(C)C: energy change +3.7 ± 0.6 kcal/mol; Ea = 64.3 ± 0.6 kcal/mol
- CC1CCC=C/C1=N/O: energy change -27.2 ± 0.6 kcal/mol; Ea = 71.2 ± 0.6 kcal/mol
C=CC/C(=N\O)OC
- CO[C@]1(N=O)C[C@H]1C: energy change +25.1 ± 0.6 kcal/mol; Ea = 44.8 ± 0.6 kcal/mol
- COC1=NOC(C)C1: energy change -13.1 ± 0.6 kcal/mol; Ea = 52.3 ± 0.6 kcal/mol
- C=CC/C(=[NH+]\[O-])OC: energy change +18.1 ± 0.6 kcal/mol; Ea = 58.2 ± 0.6 kcal/mol
- COC1=NOCCC1: energy change -9.8 ± 0.6 kcal/mol; Ea = 71.2 ± 0.6 kcal/mol
- CC1CO/C(=N/O)C1: energy change -19.4 ± 0.6 kcal/mol; Ea = 94.4 ± 0.6 kcal/mol